Lowest calculated barriers found (electronic energies, gas phase; reactants and products apart; closed-shell steps only; ±0.8 kcal/mol)

Reactant: CC(=O)N\C=C/C=C/C=C\CF
Product: CC(=O)N/C=C\C/C=C\C=C\F
Barrier: 39.2 kcal/mol
Reaction energy: 3.7 kcal/mol

Reactant: CC(=O)N\C=C/C=C/C=C\CF
Product: C=C/C=C\C(F)/C=C\NC(C)=O
Barrier: 54.9 kcal/mol
Reaction energy: 3.5 kcal/mol

---

Reactant: CN[C@]1(F)CC=C[C@H](C)C1=O
Product: C/N=C1/CC=CC(C)C1=O.F
Barrier: 42.2 kcal/mol
Reaction energy: 15.8 kcal/mol

Reactant: CN[C@]1(F)CC=C[C@H](C)C1=O
Product: C[C@@H]1C(=O)[C@@]2(F)CC[C@@H]1N2C
Barrier: 75.2 kcal/mol
Reaction energy: 0.2 kcal/mol

Reactant: CN[C@]1(F)CC=C[C@H](C)C1=O
Product: CN[C@]1(F)C=C[C@H]2[C@H](C)[C@]21O
Barrier: 80.0 kcal/mol
Reaction energy: 22.9 kcal/mol

Reactant: CN[C@]1(F)CC=C[C@H](C)C1=O
Product: C[C@H]1C[C@@H]2C[C@](F)(C1=O)N2C
Barrier: 84.9 kcal/mol
Reaction energy: 16.6 kcal/mol

Reactant: CN[C@]1(F)CC=C[C@H](C)C1=O
Product: CC/C=C\C/C(F)=N\C.[C-]#[O+]
Barrier: 96.3 kcal/mol
Reaction energy: 20.7 kcal/mol

Reactant: CN[C@]1(F)CC=C[C@H](C)C1=O
Product: C/C=C\C(C)C(=O)/C(F)=N/C
Barrier: 109.4 kcal/mol
Reaction energy: 15.2 kcal/mol

---

Reactant: CC1=CC[C@H]([C@H](C)F)[C@@H]1O
Product: CC1=C[C@@H]([C@H](C)F)C=C1.O
Barrier: 72.3 kcal/mol
Reaction energy: 10.2 kcal/mol

Reactant: CC1=CC[C@H]([C@H](C)F)[C@@H]1O
Product: C/C(C=O)=C/CCC(C)F
Barrier: 88.6 kcal/mol
Reaction energy: 8.1 kcal/mol

---

Reactant: C[C@H](N)N(C)[C@H](C)CN
Product: CC=N.CNC(C)CN
Barrier: 53.0 kcal/mol
Reaction energy: 12.8 kcal/mol

---

Reactant: CNC1(/C=C(/O)C=O)CS1
Product: C/N=C(\C=C(\O)C=O)CS
Barrier: 18.3 kcal/mol
Reaction energy: -2.9 kcal/mol

Reactant: CNC1(/C=C(/O)C=O)CS1
Product: CNC(=C=C(O)C=O)CS
Barrier: 33.4 kcal/mol
Reaction energy: 11.9 kcal/mol

Reactant: CNC1(/C=C(/O)C=O)CS1
Product: CN[C@]1([C@@H]2C(=O)[C@H]2O)CS1
Barrier: 42.1 kcal/mol
Reaction energy: 30.9 kcal/mol

Reactant: CNC1(/C=C(/O)C=O)CS1
Product: C=N.O=CC(O)/C=C1/CS1
Barrier: 75.4 kcal/mol
Reaction energy: 33.6 kcal/mol

---

Reactant: C#CSC(=C=C)[C@H](C)[C@H](O)Cl
Product: C[C@@H](C#CCC=C=S)[C@H](O)Cl
Barrier: 21.1 kcal/mol
Reaction energy: -15.8 kcal/mol

Reactant: C#CSC(=C=C)[C@H](C)[C@H](O)Cl
Product: C#CSC(=C=C)C(C)C=O.Cl
Barrier: 35.8 kcal/mol
Reaction energy: 12.3 kcal/mol

Reactant: C#CSC(=C=C)[C@H](C)[C@H](O)Cl
Product: C#C/C(=[S+]\[C-]=C)[C@H](C)[C@H](O)Cl
Barrier: 44.9 kcal/mol
Reaction energy: 30.4 kcal/mol

Reactant: C#CSC(=C=C)[C@H](C)[C@H](O)Cl
Product: C=C=C1S[C]CO[C@H](Cl)[C@H]1C
Barrier: 57.4 kcal/mol
Reaction energy: 15.4 kcal/mol

Reactant: C#CSC(=C=C)[C@H](C)[C@H](O)Cl
Product: C#CSC1=C(C)O[C@H](Cl)[C@H]1C
Barrier: 60.3 kcal/mol
Reaction energy: -28.6 kcal/mol

---

Reactant: CC(=N)BO.C[C@H]1N[C@]12CS2
Product: C.CC1NC12C[S+]2[BH-](O)C#N
Barrier: 96.8 kcal/mol
Reaction energy: -8.9 kcal/mol

---

Reactant: CNC[C@H](OC)[C@H](C)[SiH2]C
Product: CCC(CN(C)[SiH2]C)OC
Barrier: 61.5 kcal/mol
Reaction energy: -13.5 kcal/mol